Isomers by computed energy, kJ/mol (gas phase, no zero-point energy; best shapes found; machine-learned potential, ±2 kJ/mol)

| isomer | energy |
|---|---|
| C[C@H](Br)S[C@H]1C=COC1 | 0 |
| C[C@H](Br)S[C@@H]1C=CCO1 | 2 |
| C[C@H](Br)S/C=C/[C@@H]1CO1 | 96 |

---

| isomer | energy |
|---|---|
| C=CC/C(=C\C)SN | 0 |
| C=C[C@]1(SN)C[C@@H]1C | 21 |
| C=C=C(CCC)SN | 43 |
| C=C=C(SN)C(C)C | 48 |
| C=C[C-]([S+]=N)C(C)C | 51 |
| C[C@H]1C[C@]12SN[C@H]2C | 58 |

---

| isomer | energy |
|---|---|
| C[C@H]1C[C@@H](CCl)PC1=O | 0 |
| C[C@H]1C[C@@H](CCl)P=C1O | 20 |
| CC1=C(O)PC(CCl)C1 | 37 |
| CCCC(CCl)P=C=O | 46 |
| CC(C=O)CC(=P)CCl | 101 |
| CC(C/C=C/Cl)C(O)=P | 121 |

---

| isomer | energy |
|---|---|
| CCN=C=P | 0 |
| P=C1CCN1 | 30 |
| C=NC(=C)P | 34 |
| PC1=NCC1 | 46 |